Calculated relative energies of isomers, kcal/mol (gas phase, electronic energies; best shapes found; ±0.3 kcal/mol)

| isomer | energy |
|---|---|
| COC/C=C/[C+](C)C | 0.0 |
| COC[CH+][C@H]1C[C@H]1C | 13.3 |
| [CH2+][C@H]1[C@@H](C)[C@@H]1COC | 16.8 |